Calculated reactions, lowest barriers found (gas phase, no zero-point energy; products apart; closed-shell steps only)

reactant: C[C@]1(F)CCC[C@@H]1O
product: CC1=CCCC1O.F
barrier: 57 ± 1 kcal/mol
reaction energy: 14 ± 1 kcal/mol

reactant: C[C@]1(F)CCC[C@@H]1O
product: CC1=C(O)CCC1.F
barrier: 58 ± 1 kcal/mol
reaction energy: 11 ± 1 kcal/mol

reactant: C[C@]1(F)CCC[C@@H]1O
product: C=C1CCCC1O.F
barrier: 59 ± 1 kcal/mol
reaction energy: 18 ± 1 kcal/mol

reactant: C[C@]1(F)CCC[C@@H]1O
product: CC1(F)C=CCC1.O
barrier: 70 ± 1 kcal/mol
reaction energy: 12 ± 1 kcal/mol

reactant: C[C@]1(F)CCC[C@@H]1O
product: CCCC(C)(F)C=O
barrier: 84 ± 1 kcal/mol
reaction energy: 8 ± 1 kcal/mol

reactant: C[C@]1(F)CCC[C@@H]1O
product: CC(F)CCCC=O
barrier: 91 ± 1 kcal/mol
reaction energy: 8 ± 1 kcal/mol

reactant: CCC1(Cl)C=C(C)ON1
product: CCc1cc(C)on1.Cl
barrier: 6 ± 1 kcal/mol
reaction energy: -12 ± 1 kcal/mol

reactant: N=C(N=C=C=CN)C1=CNO1
product: N=CC(=O)C(=N)N=C=C=CN
barrier: 19 ± 1 kcal/mol
reaction energy: -59 ± 1 kcal/mol

reactant: N=C(N=C=C=CN)C1=CNO1
product: N=CC=C=NC(=N)C1=CNO1
barrier: 48 ± 1 kcal/mol
reaction energy: -8 ± 1 kcal/mol

reactant: N=C(N=C=C=CN)C1=CNO1
product: N#CC1=CNO1.N=C=C=CN
barrier: 64 ± 1 kcal/mol
reaction energy: 15 ± 1 kcal/mol

reactant: C/N=C1/CCC(O)C1=S
product: C=NC1=C(S)C(O)CC1
barrier: 27 ± 1 kcal/mol
reaction energy: 0 ± 1 kcal/mol

reactant: C/N=C1/CCC(O)C1=S
product: C/N=C1/CC[C@H]2O[C@@]12S
barrier: 51 ± 1 kcal/mol
reaction energy: 17 ± 1 kcal/mol

reactant: C/N=C1/CCC(O)C1=S
product: CNC(=C=S)CCC=O
barrier: 56 ± 1 kcal/mol
reaction energy: 18 ± 1 kcal/mol

reactant: C/N=C1/CCC(O)C1=S
product: CNC1=CCC(O)C1=S
barrier: 71 ± 1 kcal/mol
reaction energy: -9 ± 1 kcal/mol

reactant: C/N=C1/CCC(O)C1=S
product: C/N=C1/CC=CC1=S.O
barrier: 73 ± 1 kcal/mol
reaction energy: 8 ± 1 kcal/mol

reactant: C/N=C1/CCC(O)C1=S
product: C/N=C(\C=S)CCC=O
barrier: 81 ± 2 kcal/mol
reaction energy: 11 ± 1 kcal/mol

reactant: C/N=C1/CCC(O)C1=S
product: CC/C(=N/C)C(=S)C=O
barrier: 94 ± 1 kcal/mol
reaction energy: 11 ± 1 kcal/mol

reactant: O=C(/C=C1\C=CC=[S+]1)Cc1ccc(N([O-])[O-])cc1
product: [O-]N([O-])c1ccc(/C=C(O)/C=C2\C=CC=[S+]2)cc1
barrier: 42 ± 1 kcal/mol
reaction energy: 7 ± 1 kcal/mol

reactant: CC/N=C1/O[C@H](S)CO[C@@H]1C
product: CC/N=C(/O)C(C)OCC=S
barrier: 42 ± 1 kcal/mol
reaction energy: 4 ± 1 kcal/mol